CCC=N with 5 partners: lowest calculated barriers found (gas phase, no zero-point energy; reactants and products apart; closed-shell steps only; from a machine-learned potential, ±0.4 kcal/mol)

imidazole: CC[C@@H]1N[C@H]2N=C[C@@H]1N2, barrier 34.5 kcal/mol, ΔE 6.3 kcal/mol
methanethiol: CCC(N)SC, barrier 28.6 kcal/mol, ΔE -19.1 kcal/mol
aniline: CC[C@@H](N)[C@H]1C=CC=CC1=N, barrier 32.0 kcal/mol, ΔE 8.0 kcal/mol
hydrazine: CC.N=CNN, barrier 83.7 kcal/mol, ΔE -10.1 kcal/mol
hydroxyborane: CCC(=N)BO.[H][H], barrier 38.9 kcal/mol, ΔE 2.8 kcal/mol